Calculated relative energies of isomers, kcal/mol (gas phase, no zero-point energy; best shapes found; from a machine-learned potential)

C1=CC(CC2CCC2)C=C1  0.0
C#CC/C=C/CC(=C)CC  27.7 ± 0.4
C#CC/C=C/CC1CCC1  32.8 ± 0.4

CN(C)CC(=O)CN  0.0
CN(C)C/C(O)=C\N  8.1 ± 0.6
CN(C)CC1(O)CN1  17.6 ± 0.6

O=C1CCC(CBr)O1  0.0
O=C1CCCC(Br)O1  3.3 ± 0.6
O=C(O)CC/C=C\Br  9.0 ± 0.6
OC1=CCC(CBr)O1  24.3 ± 0.6
OC(O)=CC/C=C\Br  35.6 ± 0.6
C=CC(Br)OC(=C)O  44.9 ± 0.6

CC(=O)F  0.0
C=C(O)F  25.1 ± 0.3
O=CCF  25.7 ± 0.3
FC1CO1  41.1 ± 0.3

COP(=O)(/C=C/CSC)OC  0.0
COP(O)(=C=CCSC)OC  50.9 ± 0.8
COP1(O)(OC)C=C1CSC  58.7 ± 0.8

CC(=O)c1cccs1  0.0
C=C(O)c1cccs1  13.8 ± 0.6
CC(=O)C=C=CC=S  50.3 ± 0.6
C=C=CC(=S)C(C)=O  50.8 ± 0.6
O=C1CC12C=CCS2  52.0 ± 0.6
C=C([O-])C1=[S+]C=CC1  61.2 ± 2.1

CC(O)/C(O)=C\S  0.0
C[C@@H](O)[C@H](O)C=S  3.6 ± 0.5
C[C@H]1OSC[C@H]1O  6.0 ± 0.5

CSC(=O)CCC(=O)O  0.0
CSC1(O)CCC(=O)O1  9.5 ± 0.6
COC(=S)CCC(=O)O  14.9 ± 0.6
CSC(=O)CC=C(O)O  21.7 ± 0.6
CSC1(O)CC=C(O)O1  35.3 ± 0.6

N#CCCS/N=C\C(N)F  0.0
N=C1CCSN=CC1(N)F  1.4 ± 0.7
C=CC(=N)C(N)(F)/C=[NH+]/[S-]  22.0 ± 0.7

C/C=C\C(C)=O  0.0
C=C/C=C\CO  17.7 ± 0.2
C=C/C=C/OC  21.9 ± 0.2
C/C=C\C1CO1  29.1 ± 0.2
CC=C=CCO  29.4 ± 0.2
C=[O+][CH-]/C=C\C  66.8 ± 0.2